Calculated reaction energies (gas phase, electronic energies; products apart, ions in contact; from a machine-learned potential, ±0.7 kcal/mol)

product, reaction energy (kcal/mol)

Reactions of COC(=O)CN(C)[N+](=O)[O-]
C/N=C/C(=O)OC.O=NO	5
C/N=C\C(=O)OC.O=NO	8
C=NCC(=O)OC.O=NO	7
COC(=O)C/N=[N+](\[O-])OC	15
C=NC.COC(=O)ON=O	10
C/N=[N+](\[O-])OCC(=O)OC	14

* * *

Reactions of CN(CC(F)(F)F)[N+](=O)[O-]
C/N=C/C(F)(F)F.O=NO	4
C=NCC(F)(F)F.O=NO	3
C/N=C\C(F)(F)F.O=NO	7
CO/[N+]([O-])=N/CC(F)(F)F	12
CN(C=C(F)F)[N+](=O)[O-].F	33

* * *

Reactions of CC(=O)NCN(C)[N+](=O)[O-]
C/N=[N+](/[O-])O.C=NC(C)=O	43
C=NCNC(C)=O.O=NO	8
C/N=C\NC(C)=O.O=NO	7
C/N=[N+](\[O-])OCNC(C)=O	12
CC1=[NH+]CN(C)O1.O=N[O-]	77

* * *

Reactions of CN(C[SiH3])[N+](=O)[O-]
C=NC.O=NO[SiH3]	-15
CN(C[SiH2]O)N=O	-67
C/N=C/[SiH3].O=NO	5
C/N=C\[SiH3].O=NO	7
C=NC[SiH3].O=NO	5
C/N=[N+](\[O-])OC[SiH3]	13
CO/[N+]([O-])=N/C[SiH3]	12